Computed reactions, easiest found (electronic energies, gas phase; reactants and products apart; closed-shell steps only)

product, barrier, reaction energy (kcal/mol)

# CCCC(=O)SC.NN
CCCC(O)(NN)SC	34.0 ± 0.6	-2.6 ± 0.6
CCC.CSC(=O)NN	72.1 ± 0.6	-10.2 ± 0.6
CCCC(ONN)SC	73.4 ± 0.7	31.7 ± 0.6

# C=C1OCCNC1C
C=CNC(C)C(C)=O	60.0 ± 0.6	-8.1 ± 0.6
C=CC(=C)OCCN	75.8 ± 0.6	9.9 ± 0.6
CC1NCCCC1=O	78.0 ± 2.1	-21.8 ± 0.6
C#CC(C)NCCO	83.8 ± 0.6	25.5 ± 0.6
C=C(OCC)C(C)=N	102.2 ± 2.1	1.5 ± 0.6
C=COCC/N=C/C	108.3 ± 0.7	12.1 ± 0.6

# C=CCCC(=O)SC.CCO
CCOC(C)CCC(=O)SC	53.4 ± 0.8	-19.1 ± 0.8
CCOCCCCC(=O)SC	57.4 ± 0.8	-16.3 ± 0.8
CS[C@@]1([C@@H](C)O)CC[C@H](C)O1	88.3 ± 0.8	-20.6 ± 0.8

# C/C(ON)=C1/CC(N)CC=N1
C=C(/N=C\CC=N)C(C)ON	55.6 ± 0.8	21.1 ± 0.8
C[C@@H](ON)C1=NC=C[C@@H](N)C1	61.2 ± 0.8	2.3 ± 0.8
C/C=N\C(CC=N)=C(/C)ON	102.3 ± 0.8	18.8 ± 0.8